Lowest calculated barriers found (gas phase, electronic energies; relative to separate molecules; from a machine-learned potential)

reactant: C#CC#N.NO
product: N#C/[C-]=C\[NH2+]O
reaction energy: 15.4 ± 0.4 kcal/mol
barrier: 22.5 ± 0.4 kcal/mol

reactant: C#CC#N.NO
product: N#C/C=C/ON
reaction energy: -37.1 ± 0.4 kcal/mol
barrier: 40.6 ± 0.4 kcal/mol

reactant: C#CC#N.NO
product: C#CC(=N)NO
reaction energy: -13.3 ± 0.4 kcal/mol
barrier: 51.6 ± 0.4 kcal/mol

reactant: C#CC#N.NO
product: N=C=C=CON
reaction energy: 1.4 ± 0.4 kcal/mol
barrier: 52.6 ± 0.4 kcal/mol

reactant: C#CC#N.NO
product: C#CC(=N)ON
reaction energy: -10.2 ± 0.4 kcal/mol
barrier: 53.3 ± 0.5 kcal/mol

reactant: C#CC#N.NO
product: C=C(C#N)NO
reaction energy: -37.2 ± 0.4 kcal/mol
barrier: 70.1 ± 2.1 kcal/mol